Isomers by computed energy, kcal/mol (electronic energies, gas phase; best shapes found; machine-learned potential, ±0.4 kcal/mol)

isomer,energy
C[C@H]1C(=O)O[C@@H](C)C1(O)O,0.0
C[C@H]1O[C@H](O)[C@@H](C)OC1=O,14.8
C/C=C(\O)OC(C)C(=O)O,19.4

isomer,energy
COC(C)(Cl)/C(=C/P)O[SiH3],0.0
CO[C@](C)(Cl)C(=O)[C@H]([SiH3])P,8.3
CO[C@](C)(Cl)[C@]1(O)P[C@H]1[SiH3],16.0
COC(C)(Cl)/C(O)=C(/[SiH3])P,18.4

isomer,energy
C=C/C(C)=C\[SiH3],0.0
CC1=CCC1[SiH3],9.3
C=C=CCC[SiH3],17.2

isomer,energy
CN(C)C(O)O,0.0
CC(O)N(C)O,29.9
[CH2-][NH+](C)C(O)O,58.6